Isomers by computed energy, kcal/mol (gas phase, electronic energies; best shapes found; ±0.6 kcal/mol)

| isomer | energy |
|---|---|
| C[Si](C)(C)/C=C/CCl | 0.0 |
| C=CC(Cl)[Si](C)(C)C | 0.6 |
| C[Si](C)(C)[C@H]1C[C@@H]1Cl | 6.9 |